[R]CC(=O)OCC=C (loss of formaldehyde): computed barriers for 5 substituents R (electronic energies, gas phase; products apart; closed-shell steps only; lowest routes found; from a machine-learned potential)

R = trifluoromethyl: C=CCOC(=O)CC(F)(F)F → C=CC(=O)CC(F)(F)F.C=O

barrier, reaction energy (kcal/mol)
isopropyl: 87.1 ± 0.4, 29.9 ± 0.4
4-pyridyl: 85.3 ± 0.9, 29.4 ± 0.9
methoxycarbonyl: 86.1 ± 0.5, 29.0 ± 0.5
amino: 83.8 ± 0.6, 29.6 ± 0.6
trifluoromethyl: 86.3 ± 0.8, 29.4 ± 0.8